Computed reactions, easiest found (gas phase, no zero-point energy; relative to separate molecules; products apart, ions in contact; closed-shell steps only; from a machine-learned potential)

Start: C=C(CC(C)(C)C)NCC

| product | barrier (kcal/mol) | reaction energy (kcal/mol) |
|---|---|---|
| C=C.CC(=N)CC(C)(C)C | 57.4 ± 0.7 | +18.2 ± 0.7 |

---

Start: C=CN(C)C.N=C=NCC1CC1

| product | barrier (kcal/mol) | reaction energy (kcal/mol) |
|---|---|---|
| CC(C(=N)/N=C/C1CC1)N(C)C | 43.6 ± 0.8 | -19.8 ± 0.8 |

---

Start: COc1ccc(CN=C=N)cc1

| product | barrier (kcal/mol) | reaction energy (kcal/mol) |
|---|---|---|
| C=O.N=C=NCc1ccccc1 | 108.4 ± 0.9 | +13.2 ± 0.8 |

---

Start: C=C1C(=N)C1S.CSC(C)OO

| product | barrier (kcal/mol) | reaction energy (kcal/mol) |
|---|---|---|
| CS[C@H](C)OOCC1=C(N)[C@@H]1S | 38.3 ± 0.8 | -16.6 ± 0.8 |

---

Start: C=C1C(=O)COCN1O

| product | barrier (kcal/mol) | reaction energy (kcal/mol) |
|---|---|---|
| CC1=[N+]([O-])COCC1=O | 29.1 ± 0.7 | -12.6 ± 0.6 |
| C=C1N2COCC1(O)O2 | 67.7 ± 0.7 | +17.8 ± 0.6 |
| C=C(O)C(=C)N(O)C=O | 70.0 ± 0.6 | -5.5 ± 0.6 |
| C=C1C(O)=COCN1O | 71.6 ± 0.6 | +6.6 ± 0.6 |
| C=C1N=COCC1=O.O | 92.4 ± 0.7 | -34.8 ± 0.6 |

---

Start: C=COC.N=C=NCCl

| product | barrier (kcal/mol) | reaction energy (kcal/mol) |
|---|---|---|
| COC(C)N(C#N)CCl | 22.9 ± 0.6 | -26.9 ± 0.6 |
| COCCC(=N)/N=C\Cl | 33.0 ± 0.6 | -21.1 ± 0.6 |
| COC(C)C(=N)/N=C/Cl | 43.3 ± 0.6 | -24.0 ± 0.6 |

---

Start: C1=CCC=C1.CS(=O)CN=C=N

| product | barrier (kcal/mol) | reaction energy (kcal/mol) |
|---|---|---|
| CS(=O)CN(C#N)C1CC=CC1 | 38.2 ± 0.8 | -17.2 ± 0.8 |
| CS(=O)CN=C=NC1C=CCC1 | 41.1 ± 0.9 | -14.2 ± 0.8 |
| [CH2-][S+](CN=C=N)OC1C=CCC1 | 59.0 ± 0.8 | +17.2 ± 0.9 |

---

Start: C#[N+][O-].O=C(O)CC1=CC(=O)NC1=O

| product | barrier (kcal/mol) | reaction energy (kcal/mol) |
|---|---|---|
| O=C(O)C[C@]12ON=C[C@H]1C(=O)NC2=O | 10.8 ± 1.0 | -45.3 ± 1.0 |
| O=C1C=C(CC(=O)O/C=N\O)C(=O)N1 | 11.2 ± 1.0 | -22.9 ± 1.0 |
| O=C(O)C[C@]12C=NO[C@H]1C(=O)NC2=O | 11.7 ± 1.0 | -42.8 ± 1.0 |
| O=C(O)CC1=CC(=O)NC12OC=NO2 | 19.5 ± 1.0 | -23.9 ± 1.0 |
| O=C(O)C/C1=C/C(=O)N/C=N\OC1=O | 32.1 ± 1.0 | -11.7 ± 1.0 |

---

Start: C=C1N(CCl)[C@H](C)[C@@]1(C)CS

| product | barrier (kcal/mol) | reaction energy (kcal/mol) |
|---|---|---|
| C=N[C@H](C)[C@@](C)(CS)C(=C)Cl | 58.4 ± 0.8 | +5.6 ± 0.8 |
| C/C=C(\C)CS.C=C=NCCl | 70.3 ± 2.1 | +29.8 ± 0.8 |
| C=C1[C@@H](C)[C@@H](C)N1CCl.C=S | 87.2 ± 0.8 | +30.0 ± 0.8 |

---

Start: C=P.COc1ccc(CN=C=N)cc1

| product | barrier (kcal/mol) | reaction energy (kcal/mol) |
|---|---|---|
| COc1ccc(CN(C#N)PC)cc1 | 15.1 ± 1.0 | -38.6 ± 1.0 |
| COc1ccc(CN=C=NPC)cc1 | 33.9 ± 1.0 | -34.7 ± 1.0 |
| C=PN/C=N/Cc1ccc(OC)cc1 | 38.3 ± 1.0 | -31.9 ± 1.0 |

---

Start: CCCNS.CCSOC

| product | barrier (kcal/mol) | reaction energy (kcal/mol) |
|---|---|---|
| CCC[NH+]=S.CCS.C[O-] | 50.2 ± 2.1 | +41.0 ± 2.1 |
| CCSCCCNS.CO | 77.8 ± 2.1 | -13.3 ± 0.7 |

---

Start: C=CC(=C)C.O=C1C=C(S)C(=O)N1

| product | barrier (kcal/mol) | reaction energy (kcal/mol) |
|---|---|---|
| CC1=CC[C@]2(S)C(=O)NC(=O)[C@@H]2C1 | 16.9 ± 0.9 | -42.4 ± 0.9 |
| CC1=CC[C@H]2C(=O)NC(=O)[C@@]2(S)C1 | 19.3 ± 0.9 | -40.4 ± 0.9 |
| CC1=CCOC2(C=C(S)C(=O)N2)C1 | 34.0 ± 0.9 | -12.8 ± 0.9 |
| CC1=CCC2(C=C(S)C(=O)N2)OC1 | 36.6 ± 0.9 | -12.7 ± 0.9 |
| C=CC(C)COC1=NC(=O)C=C1S | 51.8 ± 0.9 | +10.5 ± 0.9 |